Computed reactions, easiest found (electronic energies, gas phase; reactants and products apart; closed-shell steps only; from a machine-learned potential)

Reactions of C=C/N=C(\N)C(=C)S

| product | barrier (kcal/mol) | reaction energy (kcal/mol) |
|---|---|---|
| C=C(S)C(=N)/N=C\C | 32.1 ± 0.6 | 3.3 ± 0.6 |
| C=C(S)C1(N)CC=N1 | 52.4 ± 0.6 | 14.3 ± 0.6 |
| C=C/N=C(\N)C(C)=S | 56.0 ± 0.6 | -6.0 ± 0.6 |


Reactions of OC1CSC(C#CBr)=C1Cl

| product | barrier (kcal/mol) | reaction energy (kcal/mol) |
|---|---|---|
| OC1=C(Cl)C(=C=[C-]Br)[SH+]C1 | 59.9 ± 0.7 | 51.7 ± 0.7 |
| C/C(O)=C(/Cl)C(=S)C#CBr | 71.3 ± 0.7 | 8.2 ± 0.7 |
| Cl[C@@]12O[C@@H]1CS[C@H]2C#CBr | 77.8 ± 0.7 | 16.6 ± 0.7 |
| OC1=C(Cl)C(=C=CBr)SC1 | 79.2 ± 0.7 | -13.8 ± 0.7 |
| C=C(O)C(Cl)C(=S)C#CBr | 82.3 ± 0.8 | 16.9 ± 0.7 |


Reactions of OCC(O)OC1=CCN1

| product | barrier (kcal/mol) | reaction energy (kcal/mol) |
|---|---|---|
| O=C1CCN1.O=CCO | 21.7 ± 0.6 | -17.8 ± 0.6 |
| C=CC(=N)OC(O)CO | 27.8 ± 0.6 | -23.6 ± 0.6 |
| O=CCO.OC1=CCN1 | 51.3 ± 0.6 | 14.5 ± 0.6 |
| OCC(O)OC1=NCC1 | 74.4 ± 0.6 | -17.3 ± 0.6 |


Reactions of CC(C)=C1C=CNCO1

| product | barrier (kcal/mol) | reaction energy (kcal/mol) |
|---|---|---|
| C=N/C=C\C(O)=C(C)C | 57.3 ± 0.6 | 7.3 ± 0.6 |
| C=N/C=C\C(=O)C(C)C | 59.5 ± 0.6 | 7.0 ± 0.6 |


Reactions of NC#CC#CO.O=C1CC(F)C1

| product | barrier (kcal/mol) | reaction energy (kcal/mol) |
|---|---|---|
| N=C=C(C#CO)[C@]1(O)C[C@@H](F)C1 | 21.0 ± 0.8 | -22.0 ± 0.8 |
| NC1=C=C=C(O)O[C@]12C[C@H](F)C2 | 31.0 ± 0.8 | -1.1 ± 0.8 |


Reactions of CO[C@@]1(N)[C@H](O)N1CO

| product | barrier (kcal/mol) | reaction energy (kcal/mol) |
|---|---|---|
| CO[C-]([NH3+])N(C=O)CO | 41.4 ± 0.7 | 17.3 ± 0.6 |
| COC(N)(C=O)NCO | 43.3 ± 0.6 | -17.6 ± 0.6 |
| C=O.CO[C@]1(N)N[C@H]1O | 45.7 ± 0.6 | 16.8 ± 0.6 |
| COC(N)(CO)/N=C/O | 46.5 ± 0.6 | -27.8 ± 0.6 |


Reactions of C/C(F)=C(/C)S.CC/N=C\CN

| product | barrier (kcal/mol) | reaction energy (kcal/mol) |
|---|---|---|
| C=C(S)[C@@](C)(F)[C@@H](CN)NCC | 31.8 ± 0.9 | -17.5 ± 0.8 |
| CCN(CCN)C(C)(F)C(C)=S | 67.0 ± 0.8 | -20.6 ± 0.8 |


Reactions of FC(=S)C1(S)CS1

| product | barrier (kcal/mol) | reaction energy (kcal/mol) |
|---|---|---|
| FC(=S)C(=S)CS | 35.9 ± 0.5 | 0.3 ± 0.5 |
| FC(=S)/C(S)=C\S | 44.9 ± 0.5 | -3.1 ± 0.5 |
| F.S=C1CSC1=S | 45.8 ± 0.5 | 2.3 ± 0.5 |
| C=[S+]/C(S)=C(\F)[S-] | 46.5 ± 2.1 | 23.0 ± 0.6 |
| F[C]S.S=C1CS1 | 71.3 ± 0.5 | 70.3 ± 0.5 |
| CSC(=S)C(F)=S | 73.9 ± 0.5 | -6.5 ± 0.5 |


Reactions of [BH2-](C#CC1CN1)[N+]1=CCC=C1

| product | barrier (kcal/mol) | reaction energy (kcal/mol) |
|---|---|---|
| B(C#C[C@@H]1CN1)[C@@H]1CCC=N1 | 56.1 ± 0.8 | 3.9 ± 0.8 |


Reactions of C/C=C\N=C/C

| product | barrier (kcal/mol) | reaction energy (kcal/mol) |
|---|---|---|
| C=C/C=N\CC | 39.8 ± 0.4 | 3.2 ± 0.4 |
| C=C/N=C\CC | 44.4 ± 0.4 | 2.8 ± 0.4 |
| C[C@@H]1C=N[C@H]1C | 49.1 ± 0.4 | 5.3 ± 0.4 |
| C=C/N=C/CC | 63.4 ± 0.4 | -0.9 ± 0.4 |
| C/C=C\N1CC1 | 75.8 ± 2.1 | 19.5 ± 0.4 |


Reactions of CC1(O)CCN(CCl)C(=O)N1

| product | barrier (kcal/mol) | reaction energy (kcal/mol) |
|---|---|---|
| CC(=O)CC[NH+](CCl)C(=N)[O-] | 46.3 ± 0.8 | 35.2 ± 0.8 |
| CC(=O)CCN(CCl)C(N)=O | 49.3 ± 0.8 | 5.3 ± 0.8 |
| CC(=O)CCN(CCl)C(=N)O | 50.8 ± 0.8 | 22.0 ± 0.8 |
| CC1=NC(=O)N(CCl)CC1.O | 59.9 ± 0.8 | 21.8 ± 0.8 |
| CC1=CCN(CCl)C(=O)N1.O | 64.3 ± 0.8 | 14.3 ± 0.8 |
| C=CC(C)(O)NC(=O)NCCl | 84.0 ± 0.8 | 18.2 ± 0.8 |
| CC(O)(CCNCCl)N=C=O | 84.1 ± 0.8 | 22.8 ± 0.8 |
| CCN(CCl)C(=O)NC(C)=O | 89.2 ± 0.8 | 6.9 ± 0.8 |


Reactions of C=CC1=CC=CC1N

| product | barrier (kcal/mol) | reaction energy (kcal/mol) |
|---|---|---|
| C=CC1=C(N)CC=C1 | 27.4 ± 0.6 | -6.7 ± 0.6 |
| C=CC1=CC(N)C=C1 | 48.4 ± 0.6 | 1.2 ± 0.6 |
| C=CC1=CC[C@@H]2N[C@H]12 | 76.6 ± 0.6 | 12.1 ± 0.6 |
| N[C@@H]1C2=CC[C@H]1C=C2 | 77.8 ± 0.6 | 58.4 ± 0.6 |